Calculated reactions (gas phase, no zero-point energy; relative to separate molecules; closed-shell steps only)

C=C1OC(F)O1.OC(O)CCl
* C[C@]1(O[C@@H](O)CCl)O[C@H](F)O1, activation energy 1.72 ± 0.03 eV

OC1N=CNCO1
* C=O.N=C/N=C/O, activation energy 1.45 ± 0.02 eV
* N=CNCOC=O, activation energy 1.79 ± 0.02 eV
* O=C/N=C\NCO, activation energy 1.80 ± 0.02 eV
* C1=NC=NCO1.O, activation energy 2.26 ± 0.02 eV
* OC1N=COCN1, activation energy 2.64 ± 0.02 eV
* OC1=NC=NCO1.[H][H], activation energy 2.92 ± 0.02 eV
* C=N/C=N\C(O)O, activation energy 2.99 ± 0.02 eV

N=CCCCCCN
* C=CCCN.C=CN, activation energy 2.67 ± 0.02 eV
* C=CCCCC=N.N, activation energy 3.09 ± 0.03 eV
* CCCCCNC=N, activation energy 3.73 ± 0.03 eV
* C#N.CCCCCN, activation energy 4.40 ± 0.03 eV
* C=N.CCCCC=N, activation energy 4.65 ± 0.02 eV

CC[SiH2][C@@H](CO)[C@@H](C)Br
* C=CC(C)Br.CC[SiH2]O, activation energy 1.74 ± 0.03 eV
* Br.C/C=C(/CO)[SiH2]CC, activation energy 2.25 ± 0.03 eV
* C=O.CC[SiH2]CC(C)Br, activation energy 3.97 ± 0.03 eV
* CC.CC(Br)C(=[SiH2])CO, activation energy 4.03 ± 0.03 eV

C=CO/C(CC)=N\N
* CC[C@@]1(N=N)O[C@@H]1C, activation energy 1.97 ± 0.02 eV
* CCC1=NNC(C)O1, activation energy 2.00 ± 0.02 eV
* CC=C=NN.CC=O, activation energy 2.45 ± 0.03 eV
* C#C.CCC(=O)NN, activation energy 2.84 ± 0.02 eV
* C=CO/C(=C\C)NN, activation energy 2.92 ± 0.02 eV

CC(=O)C(F)(F)C(O)CCl
* CC(O)=C(F)F.O=CCCl, activation energy 2.19 ± 0.03 eV
* C[C@@]1(O)O[C@H](CCl)C1(F)F, activation energy 2.27 ± 0.03 eV
* C[C@@]1(O)O[C@@H](CCl)C1(F)F, activation energy 2.27 ± 0.03 eV
* C=C(O)C(F)(F)C(C)=O.Cl, activation energy 2.82 ± 0.03 eV
* CC(=O)/C(F)=C(\O)CCl.F, activation energy 3.07 ± 0.03 eV
* C=C(O)C(F)(F)C(O)CCl, activation energy 3.16 ± 0.03 eV
* C.O=C1OC(CCl)C1(F)F, activation energy 3.77 ± 0.03 eV
* CC(=O)[C@@](F)(CCl)[C@H](O)F, activation energy 3.88 ± 0.03 eV
* CC(=O)C(F)(F)C=O.CCl, activation energy 3.97 ± 0.09 eV
* CC(=O)C(F)F.O=CCCl, activation energy 4.40 ± 0.03 eV

CCC(=C=C(C)N)CO
* C=O.CCC#CC(C)N, activation energy 2.07 ± 0.03 eV
* CC#C/C(=C/O)CC.N, activation energy 2.77 ± 0.03 eV
* C=O.CCC=C=C(C)N, activation energy 3.24 ± 0.03 eV
* CCC1=C(C(C)N)OC1, activation energy 3.46 ± 0.03 eV
* CC.CC(=N)C#CCO, activation energy 3.82 ± 0.03 eV

CC1=NC(=S)CSC1(C)C
* CC1(C)SCC2=NC1(C)S2, activation energy 2.16 ± 0.03 eV
* CC1=NC2(S)[CH-][S+]2C1(C)C, activation energy 2.79 ± 0.03 eV
* C[C@@]12C[C@]1(C)N=C(S)CS2, activation energy 3.20 ± 0.09 eV

CC/N=C1/CP1.O=C(Cl)CCCl
* C/C=N/[C@@]1([C@](O)(Cl)CCCl)CP1, activation energy 1.78 ± 0.04 eV
* C/C=N\[C@@]1([C@](O)(Cl)CCCl)CP1, activation energy 1.88 ± 0.04 eV

COC#C/N=C(\O)CN
* COC=C=NC(=O)CN, activation energy 1.22 ± 0.03 eV
* COC#CNC1(O)CN1, activation energy 2.84 ± 0.03 eV
* C=N.O.[C-]#[N+]C#COC, activation energy 3.79 ± 0.03 eV
* COC#CN=C=CN.O, activation energy 3.94 ± 0.03 eV

C/C=C(\CCC)OC#N
* CC#CCCC.N=C=O, activation energy 1.85 ± 0.03 eV
* CC=C=CCC.N=C=O, activation energy 1.96 ± 0.03 eV
* CCCC(=O)C(C)C#N, activation energy 2.54 ± 0.03 eV
* CC#CCCC.N#CO, activation energy 2.56 ± 0.03 eV
* CCCc1o[c-][nH+]c1C, activation energy 3.12 ± 0.03 eV
* C=CC1(CCC)OC1=N, activation energy 3.31 ± 0.03 eV

C=C(C)[C@@]12C=C[C@@H]1C2
* C=C(C)C1=CC=CC1, activation energy 0.87 ± 0.09 eV
* C=C(C)C1=CCC=C1, activation energy 3.15 ± 0.02 eV